Retro-[4+2] cycloaddition, calculated (electronic energies, gas phase; closed-shell steps only; ±3 kJ/mol)

(barrier; kJ/mol)
- CC1SC=NCP1O → C/C=P/O.C=NC=S: 196
- CC1=CCC(=O)CC1=N → C=C=O.C=CC(C)=C=N: 360
- NC1=C[C@H]([C@H]2CN2)NCO1 → C=N.NC(=O)/C=C/C1CN1: 139
- N=C[C@H]1O[C@@H]2C[C@H]1N=C2F → FC1=CCC=N1.N=CC=O: 150
- CC1=C(CO)CCC(C)O1 → C=C(CO)C(C)=O.C=CC: 226
- CC1=C2CN2SCO1 → C=S.CC(=O)C1=NC1: 125
- O=C1OC2=C=C(OCS2)S1 → O=C=O.S=C1C#CSCO1: 6
- CC1=C(CO)NOCO1 → C=O.CC(=O)C(=N)CO: 76
- ClC1=C=COC(Br)N1 → C#CC(=N)Cl.O=CBr: 80
- CC1=C2C(=O)N[C@H]2[C@H](C)SS1 → CC(=S)C1=CNC1=O.CC=S: 240
- CCC1=C[C@H]2CO[C@@H]1[C@@H]2C → C=O.CCC1=CC(C)C=C1: 139
- CNCC1=C(N)OCCO1 → C=C.CNCC(=O)C(N)=O: 188